Calculated start, saddle point and product (gas phase, electronic energies; ±2 kJ/mol)

C[C@@H]1C=C(S)S[C@H]1F → C[C@H](C=C=S)[C@H](F)S

15
reactant, positions in Å
C -1.1 -1.5 0.3
C -0.8 -0.1 -0.2
C 0.5 -0.0 -1.0
C 1.5 0.4 -0.3
S 3.2 0.4 -0.9
S 1.1 1.0 1.3
C -0.7 0.9 0.9
F -1.1 2.2 0.5
H -2.0 -1.5 0.9
H -0.3 -1.8 0.9
H -1.2 -2.2 -0.5
H -1.7 0.3 -0.8
H 0.5 -0.4 -2.0
H 3.5 1.6 -0.4
H -1.2 0.7 1.8

15
transition state, 224 kJ/mol above the reactant
C -1.6 -0.5 -0.7
C -0.7 0.2 0.3
C 0.2 1.2 -0.3
C 1.4 0.8 -0.6
S 3.1 1.3 -1.0
S 1.6 -1.0 -0.2
C 0.2 -0.8 1.0
F 0.6 -0.4 2.2
H -2.3 0.3 -1.2
H -1.1 -1.0 -1.5
H -2.3 -1.2 -0.2
H -1.3 0.6 1.1
H -0.1 2.3 -0.4
H 2.9 -0.3 0.3
H -0.3 -1.8 1.1

15
product, 98 kJ/mol relative to the reactant
C -1.6 -0.5 -0.4
C -0.5 0.3 0.2
C 0.1 1.2 -0.7
C 1.4 1.7 -0.7
S 2.8 2.3 -0.6
S 1.5 -1.5 -0.3
C 0.5 -0.6 0.9
F 1.3 0.1 1.8
H -2.4 0.2 -0.8
H -1.2 -1.1 -1.3
H -2.1 -1.2 0.3
H -0.9 0.9 1.1
H -0.5 1.6 -1.6
H 1.9 -2.5 0.5
H -0.0 -1.4 1.5

Bond lengths, start to saddle to product (Å; atoms in order): C4–S6 1.77, 1.79, 3.27; S5–H14 1.34, 2.04, 5.04; S6–H14 3.00, 1.48, 1.34